Substituent effects on [R]C1C=COC=C1, computed (gas phase, electronic energies; closed-shell steps only; lowest routes found; machine-learned potential)

R = chloromethyl: ClCC1C=COC=C1 → C=C/C(=C\C=O)CCl

R,barrier / kcal/mol,reaction energy / kcal/mol
4-(trifluoromethyl)phenyl,101.4 ± 1.1,4.2 ± 1.1
2-thienyl,100.0 ± 0.8,2.3 ± 0.8
isopropyl,103.6 ± 0.4,4.2 ± 0.4
2-oxopropyl,105.5 ± 0.4,5.1 ± 0.5
2-hydroxyethyl,105.4 ± 0.4,3.6 ± 0.4
methyl,104.4 ± 0.3,2.1 ± 0.3
methoxymethyl,104.2 ± 0.4,5.8 ± 0.4
cyanomethyl,107.8 ± 0.6,6.3 ± 0.7
hydroxymethyl,104.4 ± 0.3,5.0 ± 0.3
cyclopropyl,104.3 ± 0.4,3.0 ± 0.4
ethyl,104.5 ± 0.3,3.1 ± 0.3
fluoro,112.1 ± 0.5,5.6 ± 0.5
mercapto,104.6 ± 0.5,4.4 ± 0.5
chloromethyl,105.2 ± 0.6,5.8 ± 0.6
4-methylphenyl,101.0 ± 0.5,3.2 ± 0.6
cyclobutyl,104.6 ± 0.4,3.1 ± 0.5
methoxy,105.2 ± 0.3,-1.3 ± 0.3
benzyl,104.2 ± 0.5,3.7 ± 0.5
dimethylamino,96.2 ± 0.7,-1.8 ± 0.7
dimethylphosphino,101.1 ± 0.6,6.6 ± 0.6
amino,98.2 ± 0.5,-3.4 ± 0.5
4-chlorophenyl,101.1 ± 0.9,3.7 ± 0.9
hydroxy,106.8 ± 0.3,-0.2 ± 0.3